Calculated reaction energies (gas phase, electronic energies; products apart; closed-shell steps only; from a machine-learned potential, ±0.5 kcal/mol)

# CC(C/C(F)=C/O)N=N
  CC1=NN[C@@H](O)[C@H](F)C1   reaction energy -26.0 kcal/mol


# CONOC(CS)=C(C)C
  CONOC1(C(C)C)CS1   reaction energy -2.7 kcal/mol


# C#CC(O)CC[SiH3]
  C=C1[SiH2]CCC1O   reaction energy -36.8 kcal/mol
  OC1C=C[SiH2]CC1   reaction energy -40.8 kcal/mol
  C=C=CO.C=C[SiH3]   reaction energy 24.5 kcal/mol
  C#C/C=C/C[SiH3].O   reaction energy 7.6 kcal/mol  (loss of water)
  C=C1OC1CC[SiH3]   reaction energy 2.0 kcal/mol
  C#CC=O.CC[SiH3]   reaction energy 17.1 kcal/mol


# CC[C@@H]1NC[C@@]1(CC)[SiH2]C
  CC[C@@H]1[NH2+]C[C@@]1(CC)[SiH-]C   reaction energy 48.7 kcal/mol  ([1,4] hydrogen shift)